Computed reactions and their energies (gas phase, no zero-point energy; machine-learned potential, ±0.4 kcal/mol)

C[C@H]1C2=N[C@@]21F

| product | reaction energy (kcal/mol) | kind |
|---|---|---|
| [C-]#[N+]/C(F)=C/C | -42.0 |  |
| CC=C=N[C]F | -0.9 |  |